Hydrogen shift, carried by another molecule, calculated barrier and reaction energy (gas phase, no zero-point energy; reactants and products apart; closed-shell steps only)

barrier, reaction energy in kJ/mol
- BN/C(C)=N/N.CNNC(C)O → B/N=C(/C)NN.CNNC(C)O: 128 ± 4, +38 ± 4
- COC.c1c[nH]cn1 → C1=NC=NC1.COC: 172 ± 2, +69 ± 2
- C#[N+][O-].COCc1ccccc1 → COCc1ccccc1.[C-]#[N+]O: 268 ± 4, +61 ± 4
- C=[N+]=[N-].COC → C#[N+][NH-].COC: 276 ± 2, +100 ± 2
- C=[N+]=[N-].COCC(F)(F)F → C#[N+][NH-].COCC(F)(F)F: 299 ± 3, +100 ± 3